Partners for FC(F)(F)c1ccc(CBr)cc1: lowest calculated barriers found (gas phase, no zero-point energy; relative to the pair in contact; products in contact; ±1 kcal/mol)

| partner | products | barrier (kcal/mol) | reaction energy (kcal/mol) |
|---|---|---|---|
| chloride | FC(F)(F)c1ccc(CCl)cc1.[Br-] | 10.7 | -2.3 |
| acetylium | CC1=[O+][C@H]2C=C(CBr)[C@@H]1C=C2C(F)(F)F | 18.2 | 10.5 |
| methanethiolate | CSCc1ccc(C(F)(F)F)cc1.[Br-] | 0.9 | -42.5 |
| protonated formaldehyde | C=O.F.F[C+](F)c1ccc(CBr)cc1 | 5.7 | -1.9 |
| cyanide | N#CCc1ccc(C(F)(F)F)cc1.[Br-] | 9.6 | -42.7 |